Isomers, calculated energies in kJ/mol (gas phase, electronic energies; best shapes found; from a machine-learned potential, ±2 kJ/mol)

C/C(=C/C(=O)O)CO < CC1=CC(O)(O)OC1 < CC(C=O)C=C(O)O < CC1(O)CC1=C(O)O < CC(=C=C(O)O)CO
0, 33, 73, 185, 186

O=C(O)/C(=C\O)CBr < O=CCC(Br)C(=O)O < O=CC(CBr)C(=O)O < O=CC(CBr)=C(O)O
0, 20, 25, 35

CCC1(Cl)CCSC1 < CC[C@]1(Cl)CS[C@H]1C < C=CC(Cl)(CC)CS < C=CC(C)(CS)CCl
0, 56, 82, 88

CC1N=C(N)CNC1=O < CC1=NC(C)(N)N=C1O < CC1=NC(N)CN=C1O < CC1=C(O)NCC(N)=N1 < CC1=C(O)NCC(=N)N1 < CC1=NC(=N)CNC1O < CC1=C([O-])[NH2+]CC(N)=N1 ≈ CC1=N[C@]2(N)CN2[C@@H]1O < CC1=C([OH2+])[N-]CC(N)=N1
0, 33, 69, 82, 100, 108, 176, 176, 355